Calculated reactions and barriers (electronic energies, gas phase; reactants and products apart; ±2 kJ/mol)

C/[C:4](N)=N/[CH3:3].C1N=[C:1]=[CH:2]CO1>>C[C@:4](N)(N=[CH2:3])[C@@H:2]1COCN=[CH:1]1
broken C3–H5; formed C1–H5, C2–C4
barrier 64 kJ/mol; energy change -214 kJ/mol

C/[N:3]=[C:4](/C)N.C1N=[C:1]=[CH:2]CO1>>C[N:3]1[C@H:2]2COCN=[C:1]2[C@@:4]1(C)N
formed C1–C4, C2–N3
barrier 114 kJ/mol; energy change -177 kJ/mol

C1CPC(N=[CH2:1])=[CH:2]O1>>C1CPC2=N[CH2:1][CH:2]2O1
formed C1–C2
barrier 171 kJ/mol; energy change +42 kJ/mol

C=NC1=C[O:1][CH2:2][CH2:3][PH:4]1>>C=NC(C=[O:1])=[PH:4].[CH2:2]=[CH2:3]
broken O1–C2, C3–P4
barrier 185 kJ/mol; energy change +128 kJ/mol

C=N[C:1]1=C[O:2][CH2:3][CH2:4]P1>>C=N[CH:1](C=[O:2])P[CH:4]=[CH2:3]
broken O2–C3, C4–H5; formed C1–H5
barrier 290 kJ/mol; energy change +35 kJ/mol

C1PC(N=[CH2:1])=[CH:2]O[CH2:3]1>>C1P/C(=N/[CH3:1])[C@H:2]2O[C@@H:3]12
broken C3–H4; formed C1–H4, C2–C3
barrier 370 kJ/mol; energy change +22 kJ/mol